Computed reactions and barriers (gas phase, electronic energies; products apart; from a machine-learned potential, ±0.5 kcal/mol)

reactant: O=[C:3]([O:2]C(CCO)=[O:1])[CH3:4]
product: O=[C:3]=[CH2:4].OCCC([OH:1])=[O:2]
bonds: broken O2–C3, C4–H5; formed O1–H5
barrier: 39 kcal/mol
reaction energy: +25 kcal/mol

reactant: CC([O:3][C:2](=O)[CH2:1]CO)=[O:4]
product: CC(=[O:3])[OH:4].O=[C:2]=[CH:1]CO
bonds: broken C1–H5, C2–O3; formed O4–H5
barrier: 40 kcal/mol
reaction energy: +27 kcal/mol

reactant: CC(=O)OC(=[O:1])[CH2:2][CH2:3][OH:4]
product: CC(=O)OC([OH:1])=[CH2:2].[CH2:3]=[O:4]
bonds: broken C2–C3, O4–H5; formed O1–H5
barrier: 47 kcal/mol
reaction energy: +37 kcal/mol

reactant: CC(=O)O[C:1](CC[OH:3])=[O:2]
product: CC(=O)O[C:1]1([OH:2])CC[O:3]1
bonds: broken O3–H4; formed C1–O3, O2–H4
barrier: 58 kcal/mol
reaction energy: +14 kcal/mol

reactant: CC(=O)OC(=O)[CH2:1][CH2:2][OH:3]
product: CC(=O)OC(=O)[CH3:1].[CH2:2]=[O:3]
bonds: broken C1–C2, O3–H4; formed C1–H4
barrier: 96 kcal/mol
reaction energy: +20 kcal/mol

reactant: CC(=[O:1])[O:2][C:3](=O)[CH2:4]c1ccc(Cl)cc1
product: CC([OH:1])=[O:2].O=[C:3]=[CH:4]c1ccc(Cl)cc1
bonds: broken O2–C3, C4–H5; formed O1–H5
barrier: 36 kcal/mol
reaction energy: +23 kcal/mol

reactant: O=[C:2]([CH3:1])[O:3]C(Cc1ccc(Cl)cc1)=[O:4]
product: Clc1ccc(CC(=[O:3])[OH:4])cc1.O=[C:2]=[CH2:1]
bonds: broken C1–H5, C2–O3; formed O4–H5
barrier: 39 kcal/mol
reaction energy: +26 kcal/mol

reactant: O=C(C[c:3]1ccc(Cl)c[cH:4]1)OC(=[O:1])[CH3:2]
product: O=C1C[C@H:3]2C=CC(Cl)=C[C@@H:4]2[O:1]C(=[CH2:2])O1
bonds: broken C2–H5; formed O1–C4, C3–H5
barrier: 79 kcal/mol
reaction energy: +50 kcal/mol